Isomers by computed energy, eV (electronic energies, gas phase; best shapes found; from a machine-learned potential, ±0.03 eV)

C=C/C(F)=C(\O)C(=O)F < C=CC(F)C(=O)C(=O)F < O=C=C(F)OC/C=C\F
0.00, 0.18, 2.25

CC[SiH](N)OC < CC[SiH]([O-])[NH2+]C < C[CH-][SiH]([NH3+])OC
0.00, 0.96, 2.47

CC(NN)c1ncn[nH]1 < C/C(=[NH+]\N)C(=N)[N-]C=N < C/C(NN)=C1\N=CNN1 < C/C(=[NH+]/N)C(=N)[N-]C=N
0.00, 1.32, 1.46, 1.48

C=C(C)C1=CCC(=O)C1P[SiH3] < C=C(C)/C(=C/C)C(=C=O)P[SiH3] < C=CC(=C(C)C)/C(C=O)=P/[SiH3] < C=C/C(C(=C)C)=C(\C=O)P[SiH3]
0.00, 0.91, 1.03, 1.06